Calculated reactions (gas phase, electronic energies; ±0.04 eV)

Nc1ccc(/N=C\C=[CH:1]/[SiH3])[cH:2]c1 → NC1=C[C@H:2]2C(=NC=C[C@@H:1]2[SiH3])C=C1 (ring closure (ring of 6)): formed C1-C2; barrier 1.58 eV; energy change +0.23 eV